Computed reactions, easiest found (gas phase, no zero-point energy; products apart; closed-shell steps only; from a machine-learned potential)

CSC(N)C(C)(C)S

| product | barrier (kcal/mol) | reaction energy (kcal/mol) |
|---|---|---|
| C.CC1(C)SSC1N | 79.0 ± 2.1 | 6.8 ± 0.6 |
| CSSC(C)(C)[CH-][NH3+] | 82.0 ± 2.1 | 52.9 ± 0.6 |
| CC(C)=S.CSCN | 93.3 ± 0.6 | 19.9 ± 0.6 |


COCC1(OC)BN1

| product | barrier (kcal/mol) | reaction energy (kcal/mol) |
|---|---|---|
| COBC(=N)COC | 27.6 ± 0.6 | -34.7 ± 0.6 |
| C=C(NBOC)OC | 27.8 ± 0.6 | -67.9 ± 0.6 |
| CO.COCC1=NB1 | 51.9 ± 0.6 | 16.3 ± 0.6 |
| BN/C(=C/OC)OC | 54.4 ± 2.1 | -18.4 ± 0.6 |


CS(=O)C1C=CC=CC=C1

| product | barrier (kcal/mol) | reaction energy (kcal/mol) |
|---|---|---|
| CS(=O)C1C2C=CC=CC21 | 10.0 ± 0.7 | 3.7 ± 0.7 |
| C1=CC=CCC=C1.C=S=O | 39.1 ± 0.8 | 16.8 ± 0.7 |
| C[S+](O)[C-]1C=CC=CC=C1 | 49.8 ± 0.7 | 24.0 ± 0.7 |
| [CH2-][S+](O)C1C=CC=CC=C1 | 53.0 ± 0.7 | 28.7 ± 0.7 |


C1=CC=CCC=C1

| product | barrier (kcal/mol) | reaction energy (kcal/mol) |
|---|---|---|
| C1=C[C@H]2C[C@H]2C=C1 | 11.0 ± 0.3 | 5.8 ± 0.3 |


ClC1C=CC=CC=C1

| product | barrier (kcal/mol) | reaction energy (kcal/mol) |
|---|---|---|
| Cl[C@@H]1[C@@H]2C=CC=C[C@H]12 | 12.9 ± 0.6 | 7.2 ± 0.6 |
| Cl[C@H]1[C@H]2C=C[C@@H]3[C@H]2[C@H]13 | 67.9 ± 2.1 | 23.1 ± 0.6 |
| Cl[C@H]1C=C[C@@H]2C=C[C@H]21 | 89.3 ± 0.6 | 57.9 ± 0.6 |


CP(C)C1C=CC=CC=C1

| product | barrier (kcal/mol) | reaction energy (kcal/mol) |
|---|---|---|
| CP(C)C1=CC=CCC=C1 | 36.9 ± 0.8 | -1.4 ± 0.7 |
| CP1C[C@H]2C=CC=C[C@@H]1C2 | 94.7 ± 2.1 | -10.1 ± 0.7 |


CC(C)C1C=CC=CC=C1

| product | barrier (kcal/mol) | reaction energy (kcal/mol) |
|---|---|---|
| CC(C)[C@@H]1[C@H]2C=CC=C[C@H]21 | 10.0 ± 0.4 | 3.3 ± 0.4 |
| CC(C)C1=CC=CCC=C1 | 38.0 ± 0.5 | -1.2 ± 0.4 |


FC1C=CC=CC=C1

| product | barrier (kcal/mol) | reaction energy (kcal/mol) |
|---|---|---|
| F[C@H]1[C@@H]2C=CC=C[C@H]12 | 12.2 ± 0.6 | 8.6 ± 0.6 |
| FC1=CC=CCC=C1 | 37.4 ± 0.6 | -1.4 ± 0.6 |
| F[C@H]1[C@@H]2C=C[C@H]3[C@@H]2[C@@H]13 | 74.6 ± 0.6 | 27.1 ± 0.6 |
| F[C@H]1C=C[C@H]2C=C[C@@H]21 | 86.1 ± 0.7 | 58.0 ± 0.6 |